[R]C1=CCC1 with vinyl alcohol (addition): computed barriers against R (gas phase, electronic energies; relative to separate molecules; lowest routes found; from a machine-learned potential)

R = dihydroxyboryl: C=CO.OB(O)C1=CCC1 → O=CCC1(B(O)O)CCC1

barrier, kcal/mol
C=CO.C[Si](C)(C)C1=CCC1 → C[Si](C)(C)C1(CC=O)CCC1: 27.5 ± 0.8
BrC1=CCC1.C=CO → O=CCC1(Br)CCC1: 29.4 ± 0.6
C=CO.CSC1=CCC1 → CSC1(CC=O)CCC1: 28.7 ± 0.6
C=CO.OB(O)C1=CCC1 → O=CCC1(B(O)O)CCC1: 27.1 ± 0.7
C1=C(C2CO2)CC1.C=CO → O=CCC1(C2CO2)CCC1: 27.3 ± 0.4
C=CO.NCC1=CCC1 → NCC1(CC=O)CCC1: 27.3 ± 0.6
C=CO.[SiH3]C1=CCC1 → O=CCC1([SiH3])CCC1: 27.0 ± 0.6
C=C(C)C1=CCC1.C=CO → C=C(C)C1(CC=O)CCC1: 28.6 ± 0.4
C=CO.FC(F)C1=CCC1 → O=CCC1(C(F)F)CCC1: 27.2 ± 0.7
C=CO.O=C(O)C1=CCC1 → O=CCC1(C(=O)O)CCC1: 27.0 ± 0.4
C=CO.O=CC1=CCC1 → O=CCC1(C=O)CCC1: 27.1 ± 0.4
C=CO.CC(=O)C1=CCC1 → CC(=O)C1(CC=O)CCC1: 26.9 ± 0.4
C1=CCC1.C=CO → O=CCC1CCC1: 26.5 ± 0.3
C1=C(c2cccs2)CC1.C=CO → O=CCC1(c2cccs2)CCC1: 28.2 ± 0.8
C=CO.CC1=CCC1 → CC1(CC=O)CCC1: 27.8 ± 0.3
C=CO.N#CCC1=CCC1 → N#CCC1(CC=O)CCC1: 28.7 ± 0.7
C=CO.CS(=O)C1=CCC1 → CS(=O)C1(CC=O)CCC1: 25.8 ± 0.7